Isomers by computed energy, kcal/mol (electronic energies, gas phase; best shapes found; ±0.6 kcal/mol)

| isomer | energy |
|---|---|
| CC[C@H]1SNC[C@@H]1O | 0.0 |
| CCC(C=O)SNC | 7.4 |
| CCCSNCC=O | 10.2 |